Calculated start, saddle point and product (gas phase, electronic energies; machine-learned potential, ±0.7 kcal/mol)

C=C(C)OC(N=O)C(=C)O → C=C(O)/C=N/OCC(C)=O ([3,3] sigmatropic shift)

Reactant (Å):
C 0.08 1.01 -1.63
C -0.30 -0.25 -1.40
C -0.46 -1.30 -2.43
O -0.61 -0.76 -0.16
C -0.70 0.12 0.90
N -1.58 -0.57 1.90
O -1.95 0.18 2.77
C 0.61 0.41 1.59
C 1.74 -0.24 1.31
O 0.57 1.40 2.52
H 0.24 1.73 -0.85
H 0.28 1.31 -2.64
H 0.21 -2.13 -2.22
H -1.48 -1.69 -2.43
H -0.23 -0.91 -3.42
H -1.20 1.05 0.62
H 2.65 0.01 1.83
H 1.74 -0.99 0.54
H -0.34 1.51 2.83

Transition state (Å), 29 kcal/mol above it:
C 1.38 1.78 -0.74
C 0.27 1.55 0.05
C 0.18 2.02 1.46
O -0.61 0.68 -0.34
C 0.09 -1.02 -0.65
N 1.10 -0.90 0.27
O 2.07 -0.20 -0.18
C -1.01 -1.90 -0.26
C -1.85 -2.39 -1.18
O -1.11 -2.20 1.05
H 2.17 2.42 -0.40
H 1.39 1.45 -1.77
H 0.85 2.86 1.65
H 0.46 1.18 2.11
H -0.84 2.30 1.70
H 0.30 -0.86 -1.69
H -2.65 -3.06 -0.90
H -1.74 -2.11 -2.21
H -0.35 -1.81 1.49

Product (Å), at -27 kcal/mol:
C 1.29 1.36 -0.74
C -0.07 1.99 -0.42
C -0.37 2.28 1.02
O -0.82 2.26 -1.33
C 0.17 -1.02 -0.26
N 1.16 -0.68 0.48
O 1.79 0.53 0.29
C -0.43 -2.32 0.02
C -1.47 -2.77 -0.68
O 0.12 -3.04 1.03
H 2.02 2.17 -0.80
H 1.24 0.86 -1.70
H 0.43 2.87 1.46
H -0.42 1.34 1.58
H -1.32 2.80 1.09
H -0.26 -0.43 -1.06
H -1.91 -3.74 -0.46
H -1.89 -2.17 -1.47
H 0.85 -2.51 1.38

Bond lengths, start to saddle to product (Å; atoms in order): O4–C5 1.39, 1.86, 3.59; C1–O7 4.92, 2.17, 1.42